Calculated reaction path (gas phase, electronic energies; machine-learned potential, ±0.6 kcal/mol)

CC(C)C(C)(C=O)C[SiH2]O → CC(C)[C@@]1(C)CO[Si@@H](O)C1

26
reactant, positions in Å
C -1.197 2.085 -0.559
C 0.096 1.542 0.038
C 0.102 1.773 1.547
C 0.360 0.057 -0.335
C 0.590 -0.065 -1.850
C 1.683 -0.303 0.293
O 1.901 -1.284 0.967
C -0.758 -0.889 0.115
Si -0.446 -2.745 0.140
O -0.011 -3.318 1.612
H -1.300 3.142 -0.315
H -1.228 1.992 -1.643
H -2.062 1.565 -0.147
H 0.928 2.114 -0.389
H -0.741 1.273 2.027
H 1.016 1.415 2.021
H 0.014 2.838 1.761
H 0.886 -1.079 -2.117
H 1.367 0.622 -2.187
H -0.326 0.167 -2.388
H 2.506 0.405 0.074
H -1.080 -0.642 1.132
H -1.627 -0.718 -0.524
H -1.728 -3.413 -0.148
H 0.524 -3.115 -0.914
H 0.809 -2.929 1.926

26
transition state, 39.1 kcal/mol above the reactant
C -1.031 2.250 -0.440
C 0.206 1.469 0.004
C 0.414 1.683 1.502
C 0.122 -0.012 -0.438
C 0.077 -0.103 -1.960
C 1.348 -0.789 0.084
O 1.310 -1.142 1.325
C -1.031 -0.832 0.190
Si -0.111 -2.449 0.362
O 0.177 -3.410 1.633
H -0.960 3.281 -0.096
H -1.153 2.269 -1.519
H -1.931 1.816 -0.000
H 1.075 1.891 -0.516
H -0.428 1.295 2.076
H 1.313 1.201 1.873
H 0.480 2.753 1.701
H 0.091 -1.142 -2.295
H 0.934 0.408 -2.406
H -0.830 0.350 -2.354
H 2.319 -0.570 -0.386
H -1.327 -0.447 1.165
H -1.906 -0.881 -0.454
H -0.635 -3.468 -0.583
H 1.095 -1.984 -0.656
H 0.661 -2.947 2.324

26
product, -36.7 kcal/mol relative to the reactant
C -0.992 2.143 -0.017
C 0.222 1.232 0.145
C 0.443 0.955 1.630
C 0.153 -0.051 -0.720
C -0.054 0.329 -2.186
C 1.497 -0.821 -0.615
O 1.471 -1.791 0.430
C -0.949 -1.032 -0.240
Si -0.048 -2.295 0.800
O -0.303 -2.318 2.412
H -0.897 3.003 0.647
H -1.096 2.521 -1.031
H -1.916 1.629 0.250
H 1.095 1.783 -0.220
H -0.446 0.491 2.065
H 1.302 0.308 1.807
H 0.607 1.891 2.164
H -0.015 -0.561 -2.814
H 0.722 1.019 -2.526
H -1.021 0.802 -2.342
H 2.323 -0.134 -0.418
H -1.766 -0.522 0.270
H -1.391 -1.539 -1.102
H -0.295 -3.689 0.404
H 1.704 -1.333 -1.558
H -0.071 -1.530 2.902

Changing bonds at start, saddle and product (Å; atoms numbered as listed): Si9-H25 1.48, 1.64, 3.09; C6-H25 3.27, 1.43, 1.09; O7-Si9 2.89, 2.16, 1.64


FCN1CCOC1 → C=NCCOCF

15
reactant, positions in Å
F -0.499 2.047 0.027
C 0.213 1.347 1.022
N 0.362 -0.027 0.751
C 1.057 -0.351 -0.495
C -0.086 -0.500 -1.493
O -1.162 -1.010 -0.709
C -0.868 -0.792 0.669
H 1.190 1.820 1.082
H -0.345 1.485 1.945
H 1.586 -1.297 -0.372
H 1.769 0.428 -0.758
H 0.128 -1.211 -2.288
H -0.362 0.463 -1.920
H -1.688 -0.251 1.142
H -0.740 -1.765 1.143

15
transition state, 80.7 kcal/mol above the reactant
F -1.246 1.405 0.727
C 0.355 1.318 1.058
N 0.746 0.039 1.061
C 1.186 -0.513 -0.196
C 0.221 -0.379 -1.367
O -1.176 -0.543 -0.979
C -1.451 -0.763 0.245
H 0.706 1.992 0.270
H 0.310 1.781 2.037
H 1.410 -1.570 -0.037
H 2.121 -0.057 -0.553
H 0.416 -1.103 -2.154
H 0.221 0.626 -1.786
H -2.471 -0.538 0.521
H -0.792 -1.311 0.899

15
product, +10.1 kcal/mol relative to the reactant
F -2.888 0.501 -0.395
C 1.850 0.988 1.318
N 0.994 0.128 0.952
C 1.107 -0.374 -0.406
C -0.184 -0.164 -1.174
O -1.227 -1.010 -0.709
C -2.057 -0.428 0.218
H 2.653 1.341 0.665
H 1.792 1.397 2.320
H 1.301 -1.447 -0.355
H 1.929 0.106 -0.955
H -0.023 -0.424 -2.219
H -0.494 0.881 -1.128
H -2.690 -1.212 0.623
H -1.506 0.104 0.990

Bond lengths, start to saddle to product (Å; atoms in order): F1-C2 1.41, 1.64, 5.06; N3-C7 1.45, 2.48, 3.19; F1-C7 2.93, 2.23, 1.39